[1,3] hydrogen shift, calculated barrier and reaction energy (gas phase, electronic energies; closed-shell steps only; machine-learned potential)

barrier, reaction energy in kcal/mol
- C=NC1(S)CCC1 → C=[NH+]C1([S-])CCC1: 33.0 ± 0.5, 23.9 ± 0.5
- NC(=O)C1=CCC1 → N=C(O)C1=CCC1: 45.2 ± 0.5, 9.8 ± 0.5
- NC(=O)C1=CC(CF)C1 → N=C(O)C1=CC(CF)C1: 46.1 ± 0.6, 10.2 ± 0.6
- CC(N)([SiH3])C(N)=O → CC(N)([SiH3])C(=N)O: 47.1 ± 0.5, 13.2 ± 0.5
- NC(=O)C1C=C(F)C1 → N=C(O)C1C=C(F)C1: 47.4 ± 0.6, 11.2 ± 0.6
- C=C(O)OCCC → CCCOC(C)=O: 47.9 ± 0.3, -25.8 ± 0.3
- C=C1NNC=C1C → Cc1c[nH]nc1C: 52.0 ± 0.5, -32.5 ± 0.5
- C=C(S)C(BOC)CC → CCC(BOC)C(C)=S: 54.4 ± 0.6, -5.9 ± 0.6
- C#CSNC(=C)Cl → C#CS/N=C(/C)Cl: 58.9 ± 0.5, -11.0 ± 0.5
- C=C(N)C(N=O)C(=C)Cl → C=C(N)/C(=N\O)C(=C)Cl: 63.7 ± 0.6, -17.4 ± 0.6
- CNC(C)(C)C(=N)CBr → CNC(C)(C)/C(N)=C/Br: 68.7 ± 0.6, 1.9 ± 0.6
- O=C1CCC2(CC2)OC1 → OC1=COC2(CC1)CC2: 71.1 ± 0.4, 9.3 ± 0.4
- CC(C=N)C/C(O)=C(\N)CN → C[C@@H](C=N)C[C@H](O)C(=N)CN: 71.8 ± 0.8, -0.6 ± 0.8
- C=C(N)C(C)C(C)C → C=C([NH3+])[C-](C)C(C)C: 78.5 ± 0.6, 64.1 ± 0.6
- CC1=CC(C)C1=S → CC1=CC(C)=C1S: 81.6 ± 0.5, 37.8 ± 0.5